Computed reactions, easiest found (gas phase, no zero-point energy; machine-learned potential, ±2 kJ/mol)

C=C1C[SiH2]C(C)CO1

| product | barrier (kJ/mol) | reaction energy (kJ/mol) | kind |
|---|---|---|---|
| C=C(C)[SiH2]CC(C)=O | 219 | -34 |  |
| C=C=C[SiH2]C(C)CO | 302 | 92 |  |
| C#CC[SiH2]C(C)CO | 337 | 101 |  |
| C=CC[SiH2]C(C)C=O | 400 | 2 |  |